Computed reactions, easiest found (gas phase, electronic energies; reactants and products apart; closed-shell steps only; machine-learned potential)

Start: COCOCCC(=O)O.N
1. COCOCCC(N)(O)O; barrier 174 ± 3 kJ/mol   reaction energy -1 ± 3 kJ/mol
2. COCOCCC(N)=O.O; barrier 187 ± 3 kJ/mol   reaction energy -7 ± 3 kJ/mol

---

Start: N/C=C\CNN1CNSC1
1. C=[NH+]SC[N-]NC/C=C\N; barrier 275 ± 9 kJ/mol   reaction energy 269 ± 9 kJ/mol
2. C1NCSN1.N=C/C=C\N; barrier 302 ± 3 kJ/mol   reaction energy -58 ± 3 kJ/mol

---

Start: C#CCCOCOC.C=CC=C
1. COCOCCC1=CCC=CC1; barrier 116 ± 2 kJ/mol   reaction energy -243 ± 2 kJ/mol

---

Start: CO/C(O)=C(\O)C=O
1. CO.O=C=C(O)C=O; barrier 206 ± 1 kJ/mol   reaction energy 123 ± 1 kJ/mol
2. CC(O)(C=O)C(=O)O; barrier 230 ± 8 kJ/mol   reaction energy -99 ± 1 kJ/mol